Computed reactions and their energies (gas phase, electronic energies; relative to the pair in contact; products in contact; closed-shell steps only; ±1 kcal/mol)

From Cc1ccc(/C=C\C#N)cc1.[N-]=[N+]=[N-]

| product | reaction energy (kcal/mol) | kind |
|---|---|---|
| Cc1ccc(N=[N+]=[N-])cc1.[CH-]=CC#N | 61.3 | substitution at carbon |